Lowest calculated barriers found (electronic energies, gas phase; relative to separate molecules; products apart, ions in contact; from a machine-learned potential, ±0.8 kcal/mol)

{
  "reactant": "NC(=O)CS(=O)(=O)Cl.S",
  "reactions_kcal_mol": [
    {
      "product": "NC(O)(S)CS(=O)(=O)Cl",
      "barrier": 33.3,
      "reaction_energy": 6.4,
      "type": "addition"
    },
    {
      "product": "NC(=O)CS(=O)(O)(S)Cl",
      "barrier": 46.2,
      "reaction_energy": 37.7,
      "type": "addition"
    }
  ]
}

---

{
  "reactant": "CNC.CP(C)CS(=O)(=O)Cl",
  "reactions_kcal_mol": [
    {
      "product": "CN(C)S(=O)(=O)CP(C)C.Cl",
      "barrier": 19.3,
      "reaction_energy": -9.4
    },
    {
      "product": "CN(C)S(=O)(O)(Cl)CP(C)C",
      "barrier": 52.9,
      "reaction_energy": 47.0,
      "type": "addition"
    },
    {
      "product": "C=PC.C=S(=O)([O-])Cl.C[NH2+]C",
      "barrier": 66.6,
      "reaction_energy": 45.7
    }
  ]
}

---

{
  "reactant": "C=COC.O=C(O)CCS(=O)(=O)Cl",
  "reactions_kcal_mol": [
    {
      "product": "COC(C)OS(=O)(Cl)=CCC(=O)O",
      "barrier": 44.4,
      "reaction_energy": 23.8,
      "type": "addition"
    }
  ]
}